Calculated reactions, lowest barriers found (electronic energies, gas phase; reactants and products apart; closed-shell steps only; from a machine-learned potential)

{"reactant": "BO/N=C/C(C)COC", "reactions_kj_mol": [{"product": "BON/C=C(/C)COC", "barrier": 297, "reaction_energy": 59, "error": 3, "type": "[1,3] hydrogen shift"}, {"product": "BO/N=C/C(C)C=O.C", "barrier": 385, "reaction_energy": 3, "error": 9, "type": "loss of methane"}]}

{"reactant": "CC(F)NNCO", "reactions_kj_mol": [{"product": "C=CNNCO.F", "barrier": 133, "reaction_energy": 78, "error": 2, "type": "loss of hydrogen fluoride"}, {"product": "C/C=N/NCO.F", "barrier": 203, "reaction_energy": 35, "error": 2, "type": "loss of hydrogen fluoride"}, {"product": "C=O.CC(F)NN", "barrier": 212, "reaction_energy": 80, "error": 2, "type": "loss of formaldehyde"}, {"product": "C=NNC(C)F.O", "barrier": 243, "reaction_energy": 33, "error": 2, "type": "loss of water"}]}

{"reactant": "CC#CC(F)CCC", "reactions_kj_mol": [{"product": "CC#C/C=C/CC.F", "barrier": 253, "reaction_energy": 38, "error": 2, "type": "loss of hydrogen fluoride"}, {"product": "C=CC.CC=C=CF", "barrier": 258, "reaction_energy": 127, "error": 2, "type": "loss of propene"}, {"product": "CCCC=C=C(C)F", "barrier": 266, "reaction_energy": 9, "error": 2, "type": "[1,3] shift of a group"}, {"product": "C=C=C=CCCC.F", "barrier": 292, "reaction_energy": 92, "error": 3, "type": "loss of hydrogen fluoride"}]}

{"reactant": "C=C1SC1=O.O[C-]1C2O[S+]12", "reactions_kj_mol": [{"product": "C=C1S[C@@]1(O)[C@@H]1OSC1=O", "barrier": 21, "reaction_energy": -176, "error": 3}, {"product": "C[C@@]1([C@@H]2OSC2=O)SC1=O", "barrier": 47, "reaction_energy": -245, "error": 3}, {"product": "O=C=C([S-])CC1(O)C=[O+]S1", "barrier": 100, "reaction_energy": 8, "error": 9}]}

{"reactant": "C=C=C1[C@@H](C)[C@]1(O)Cl", "reactions_kj_mol": [{"product": "CC#CC(C)C(=O)Cl", "barrier": 104, "reaction_energy": -160, "error": 2}, {"product": "C=CC(O)(Cl)C#CC", "barrier": 167, "reaction_energy": -68, "error": 2}, {"product": "C=C=C1C(=O)C1C.Cl", "barrier": 178, "reaction_energy": 70, "error": 2, "type": "loss of hydrogen chloride"}, {"product": "C=C=C1C(C)=C1O.Cl", "barrier": 237, "reaction_energy": 134, "error": 2, "type": "loss of hydrogen chloride"}]}

{"reactant": "CC1C(S)C[NH+]1[c-]1cnnc1", "reactions_kj_mol": [{"product": "C[C@@H]1[C@@H](S)CN1C1C=NN=C1", "barrier": 186, "reaction_energy": -50, "error": 3, "type": "[1,2] hydrogen shift"}, {"product": "CC(C=S)[NH+](C)[c-]1cnnc1", "barrier": 324, "reaction_energy": 7, "error": 3}]}

{"reactant": "C/C(=C\\[BH2-]O/C(O)=[N+](\\C)O)CCl", "reactions_kj_mol": [{"product": "C[C@@H](CCl)[C@H]1[BH2-]O/C(=[N+](/C)O)O1", "barrier": 135, "reaction_energy": -51, "error": 4}]}

{"reactant": "CC[C@@H]1OC/C(=C/N)[C@@H]1C", "reactions_kj_mol": [{"product": "C=C(CN)C(C)C(=O)CC", "barrier": 279, "reaction_energy": -10, "error": 3}]}